Calculated reaction energies (gas phase, electronic energies; relative to the pair in contact; products in contact; ±0.8 kcal/mol)

reaction, reaction energy (kcal/mol)
[F-].c1ccc(OC2CN2)cc1 -> C1=NC1.F.[O-]c1ccccc1 | 12
[F-].c1ccc(OC2CN2)cc1 -> N=CCF.[O-]c1ccccc1 | -8
[F-].c1ccc(OC2CN2)cc1 -> Fc1ccccc1.[O-]C1CN1 | 34
[F-].c1ccc(OC2CN2)cc1 -> FC1CN1.[O-]c1ccccc1 | 9
[F-].c1ccc(OC2CN2)cc1 -> CC(=N)Oc1ccccc1.[F-] | -20
[F-].c1ccc(OC2CN2)cc1 -> FNC[CH-]Oc1ccccc1 | 71
BrC1CN1.[F-] -> F.[Br-].[C]1CN1 | -14
BrC1CN1.[F-] -> N=CCF.[Br-] | -48
BrC1CN1.[F-] -> C=C=N.F.[Br-] | -56
[OH-].c1ccc(CC2CN2)cc1 -> O.[c-]1ccccc1CC1CN1 | 6